Computed reactions, easiest found (gas phase, no zero-point energy; products apart; ±0.6 kcal/mol)

Reactions of CC[C@](C)(Cl)O[C@@H](C)O
  C/C=C(\C)OC(C)O.Cl   activation energy 32.5 kcal/mol, reaction energy +20.6 kcal/mol
  C=C(CC)OC(C)O.Cl   activation energy 35.6 kcal/mol, reaction energy +19.9 kcal/mol
  C/C=C(/C)OC(C)O.Cl   activation energy 39.3 kcal/mol, reaction energy +20.5 kcal/mol
  CC=O.CCC(C)(O)Cl   activation energy 46.5 kcal/mol, reaction energy +12.1 kcal/mol
  C=C(Cl)CC.CC(O)O   activation energy 73.0 kcal/mol, reaction energy +20.5 kcal/mol